Calculated reactions and barriers (gas phase, electronic energies; relative to separate molecules; products apart, ions in contact; from a machine-learned potential)

reactant: CC([C:2]1(CS)[BH2-:1][NH+:3]1C)=[CH2:4]
product: CC(=[C:2](CS)[N:3](C)[BH2:1])[CH3:4]
bonds: broken B1–C2, N3–H5; formed C4–H5
barrier: 169 ± 3 kJ/mol
reaction energy: -98 ± 3 kJ/mol

reactant: CC([C:1]1([CH2:2][SH:3])[BH2-][NH+]1C)=[CH2:4]
product: CC(=[C:1]1[BH2-][NH+]1C)[CH3:4].[CH2:2]=[S:3]
bonds: broken C1–C2, S3–H5; formed C4–H5
barrier: 195 ± 3 kJ/mol
reaction energy: 135 ± 3 kJ/mol

reactant: C[NH+]1[BH2-]C1(C[SH:1])[C:2](C)=[CH2:3]
product: C[NH+]1[BH2-]C12C[S:1][C:2]2(C)[CH3:3]
bonds: broken S1–H4; formed S1–C2, C3–H4
barrier: 208 ± 9 kJ/mol
reaction energy: -17 ± 3 kJ/mol

reactant: C=C(C)[C:2]1(C[SH:3])[BH2-:1][NH+:4]1C
product: C=C(C)[CH:2](C[SH:3])[N:4](C)[BH2:1]
bonds: broken B1–C2, S3–H5, N4–H6; formed C2–H5, S3–H6
barrier: 212 ± 3 kJ/mol
reaction energy: -94 ± 3 kJ/mol

reactant: C[Si:1](C)(C1=CCC1)[CH3:2].[FH:3]
product: C[Si:1](C)(C1=CCC1)[F:3].[CH4:2]
bonds: broken Si1–C2, F3–H4; formed Si1–F3, C2–H4
barrier: 159 ± 3 kJ/mol
reaction energy: -155 ± 3 kJ/mol

reactant: C[Si](C)(C)[C:2]1=[CH:1]CC1.[FH:3]
product: C[Si](C)(C)[C:2]1([F:3])CC[CH2:1]1
bonds: broken F3–H4; formed C1–H4, C2–F3
barrier: 174 ± 3 kJ/mol
reaction energy: -62 ± 3 kJ/mol

reactant: C[Si](C)(C)[C:2]1=[CH:1]CC1.[FH:3]
product: C[Si](C)(C)[C@H:2]1CC[C@@H:1]1[F:3]
bonds: broken F3–H4; formed C1–F3, C2–H4
barrier: 180 ± 3 kJ/mol
reaction energy: -69 ± 3 kJ/mol

reactant: CN(C)[CH:4]=[CH2:3].CS(=O)[C:1]1=C[CH2:2]C1
product: CN(C)[CH:4]([C:1]1(S(C)=O)C=[CH:2]C1)[CH3:3]
bonds: broken C2–H5; formed C1–C4, H5–C3
barrier: 158 ± 4 kJ/mol
reaction energy: -81 ± 4 kJ/mol

reactant: C1=C(S([CH3:1])=[O:2])CC1.CN(C)[CH:4]=[CH2:3]
product: CN(C)[CH2:4][CH2:3][O:2][S+](C1=CCC1)[CH2-:1]
bonds: broken C1–H5; formed O2–C3, H5–C4
barrier: 320 ± 4 kJ/mol
reaction energy: 80 ± 4 kJ/mol

reactant: NCSC[C:1](CF)([OH:2])[N:3]=C=[O:4]
product: C(#[N:3])[OH:4].NCSC[C:1](CF)=[O:2]
bonds: broken C1–N3, O2–H5; formed O4–H5
barrier: 195 ± 3 kJ/mol
reaction energy: 157 ± 3 kJ/mol

reactant: NCSC[C:1](CF)([OH:2])[N:3]=C=O
product: NCSC[C:1](CF)=[O:2].O=C=[NH:3]
bonds: broken C1–N3, O2–H4; formed N3–H4
barrier: 209 ± 3 kJ/mol
reaction energy: 53 ± 3 kJ/mol

reactant: NCSC[C:1](O)([CH2:2]F)[N:3]=C=[O:4]
product: C(#[N:3])[OH:4].NCSC/[C:1](O)=[CH:2]\F
bonds: broken C1–N3, C2–H5; formed O4–H5
barrier: 246 ± 3 kJ/mol
reaction energy: 184 ± 3 kJ/mol

reactant: N[CH2:1][S:2]CC(O)(CF)N=C=O
product: O=C=NC(O)(CF)C[S-:2].[NH2+]=[CH2:1]
bonds: broken C1–S2
barrier: 307 ± 9 kJ/mol
reaction energy: 294 ± 9 kJ/mol

reactant: NCS[CH2:1][C:2](CF)(N=C=O)[OH:3]
product: NCS/[CH:1]=[C:2](/CF)N=C=O.[OH2:3]
bonds: broken C1–H4, C2–O3; formed O3–H4
barrier: 327 ± 3 kJ/mol
reaction energy: 64 ± 3 kJ/mol

reactant: NCS[CH2:1][C:2](O)(CF)N=[C:3]=O
product: NCS[CH2:1][C:3](=O)/N=[C:2](/O)CF
bonds: broken C1–C2; formed C1–C3
barrier: 333 ± 3 kJ/mol
reaction energy: 23 ± 3 kJ/mol